Calculated reaction energies (gas phase, no zero-point energy; reactants and products apart; closed-shell steps only)

{
  "reactant": "C=CC1NO1.CCN1C=NC1",
  "reactions_kj_mol": [
    {
      "product": "CCN1C=N[C@@H]1CC[C@@H]1NO1",
      "reaction_energy": -125,
      "error": 3,
      "type": "addition"
    },
    {
      "product": "CCN1C=N[C@@H]1[C@H](C)[C@H]1NO1",
      "reaction_energy": -131,
      "error": 3,
      "type": "addition"
    },
    {
      "product": "CCN1CN=CC[C@@H]1[C@@H]1NO1",
      "reaction_energy": -186,
      "error": 3
    }
  ]
}

---

{
  "reactant": "O=C1C(Br)=NC2=C(CCl)OC12",
  "reactions_kj_mol": [
    {
      "product": "O=C1C=C(C(=O)CCl)N=C1Br",
      "reaction_energy": -186,
      "error": 3,
      "type": "ring opening"
    },
    {
      "product": "C=C1O[C@@H]2C(=O)[C@@](Cl)(Br)N=C12",
      "reaction_energy": -12,
      "error": 3,
      "type": "[1,5] shift of a group"
    },
    {
      "product": "O=C1[C@@H]2O/C(=C/Cl)C2=N[C@H]1Br",
      "reaction_energy": -11,
      "error": 3,
      "type": "[1,5] hydrogen shift"
    },
    {
      "product": "O[C@@]12C(Br)=N[C@@]13/C(=C/Cl)O[C@@H]23",
      "reaction_energy": 182,
      "error": 3
    }
  ]
}

---

{
  "reactant": "CC/C(C#N)=N/C#N",
  "reactions_kj_mol": [
    {
      "product": "[C-]#[N+]/C(CC)=N\\C#N",
      "reaction_energy": 70,
      "error": 2,
      "type": "[1,2] shift of a group"
    },
    {
      "product": "N#CC1(N=C=N)CC1",
      "reaction_energy": 52,
      "error": 2
    },
    {
      "product": "N#C/N=C1/CCC1=N",
      "reaction_energy": 75,
      "error": 2
    },
    {
      "product": "N#C/N=C1\\[C]NCC1",
      "reaction_energy": 137,
      "error": 2
    }
  ]
}

---

{
  "reactant": "C=C(C)C(=C)C(N)F",
  "reactions_kj_mol": [
    {
      "product": "CC1=C(C(N)F)CC1",
      "reaction_energy": 27,
      "error": 2,
      "type": "ring closure (ring of 4)"
    },
    {
      "product": "C=C(C)C(=C)C=N.F",
      "reaction_energy": 60,
      "error": 2,
      "type": "loss of hydrogen fluoride"
    },
    {
      "product": "C=C=C(C)C.N=CF",
      "reaction_energy": 135,
      "error": 2
    },
    {
      "product": "C=CC(=C)C.N=CF",
      "reaction_energy": 80,
      "error": 2
    }
  ]
}

---

{
  "reactant": "B[C@@H](C)[C@@H](C)NS",
  "reactions_kj_mol": [
    {
      "product": "[BH2-]=C(C)C(C)[NH2+]S",
      "reaction_energy": 145,
      "error": 2,
      "type": "[1,3] hydrogen shift"
    }
  ]
}

---

{
  "reactant": "O=C=N[C@@]12C[C@@H]1N2",
  "reactions_kj_mol": [
    {
      "product": "C=CC(=N)N=C=O",
      "reaction_energy": -214,
      "error": 2
    },
    {
      "product": "C=C(C=N)N=C=O",
      "reaction_energy": -209,
      "error": 2
    },
    {
      "product": "O=C=NC1CC=N1",
      "reaction_energy": -140,
      "error": 2
    },
    {
      "product": "N#COC1CC1=N",
      "reaction_energy": 35,
      "error": 2
    }
  ]
}

---

{
  "reactant": "C[Si](N)(O)N=O.N#CCO",
  "reactions_kj_mol": [
    {
      "product": "C[Si](N)(O)OCC#N.N=O",
      "reaction_energy": -98,
      "error": 9
    },
    {
      "product": "C[Si](N)(O)N(O)OCC#N",
      "reaction_energy": -26,
      "error": 9,
      "type": "addition"
    },
    {
      "product": "C[Si](N)(N=O)OC(=N)CO",
      "reaction_energy": -51,
      "error": 9,
      "type": "addition"
    },
    {
      "product": "C[Si](O)(N=O)NC(=N)CO",
      "reaction_energy": -70,
      "error": 9,
      "type": "addition"
    }
  ]
}

---

{
  "reactant": "CO/C=C(\\OC)C(C)N",
  "reactions_kj_mol": [
    {
      "product": "CNC(C)/C(O)=C/OC",
      "reaction_energy": -35,
      "error": 3
    },
    {
      "product": "COC[C@@]1(OC)N[C@@H]1C",
      "reaction_energy": 25,
      "error": 3
    }
  ]
}